Lowest calculated barriers found (gas phase, electronic energies; relative to separate molecules)

**CCC1(C(C)C)CN=C=C1N**
→ CCC1(C(C)C)CN=CC1=N: activation energy 92 ± 3 kJ/mol, ΔE = -243 ± 3 kJ/mol
→ [C-]#[N+]CC(C=N)(CC)C(C)C: activation energy 267 ± 9 kJ/mol, ΔE = -147 ± 3 kJ/mol
→ CC[C@@]1(C(C)C)C=N[C][C@@H]1N: activation energy 268 ± 3 kJ/mol, ΔE = 68 ± 9 kJ/mol
→ CCC(CN=C=C=N)C(C)C: activation energy 355 ± 3 kJ/mol, ΔE = -26 ± 3 kJ/mol

---

**C=C(C=O)SC.CCNPCBr**
→ CCN(C/C(=C\O)SC)PCBr: activation energy 86 ± 4 kJ/mol, ΔE = -41 ± 4 kJ/mol
→ C=C(COP(CBr)NCC)SC: activation energy 143 ± 4 kJ/mol, ΔE = -112 ± 4 kJ/mol
→ CCNP(CBr)C/C(=C\O)SC: activation energy 158 ± 4 kJ/mol, ΔE = -104 ± 4 kJ/mol
→ CC[NH+]=[PH](CBr)C/C(=C/[O-])SC: activation energy 165 ± 4 kJ/mol, ΔE = 44 ± 4 kJ/mol

---

**NC1=C(Cl)OC1.O=CC1=CC1=O**
→ N[C@@]12CO[C@]1(Cl)[C@@H]2C(=C=O)C=O: activation energy 37 ± 4 kJ/mol, ΔE = -226 ± 4 kJ/mol
→ N=C1CO[C@@]1(Cl)[C@@H](O)C1=CC1=O: activation energy 73 ± 4 kJ/mol, ΔE = -133 ± 4 kJ/mol
→ O=C1C=C1C(O)NC1=C(Cl)OC1: activation energy 114 ± 4 kJ/mol, ΔE = -73 ± 4 kJ/mol

---

**C/N=c1/occ(O)s1.C=C(P)C1=CC1**
→ C/N=C1/O[C@@H]2CC(P)=C3C[C@@H]3[C@]2(O)S1: activation energy 99 ± 4 kJ/mol, ΔE = -211 ± 4 kJ/mol
→ CNC1(CC(=P)C2=CC2)OC=C(O)S1: activation energy 106 ± 4 kJ/mol, ΔE = -49 ± 4 kJ/mol